Computed barriers and reaction energies (gas phase, no zero-point energy; products apart; closed-shell steps only; machine-learned potential)

CC1=C[C:1]([F:2])([CH2:3]N)OCC1>>CC1=C/[C:1](=[CH:3]/N)OCC1.[FH:2]
broken C1–F2, C3–H4; formed F2–H4
barrier 208 ± 3 kJ/mol   energy change 54 ± 3 kJ/mol

CC1=CC(F)(CN)[O:1][CH2:2][CH2:3]1>>C/C(=C/C(F)(CN)[OH:1])[CH:3]=[CH2:2]
broken O1–C2, C3–H4; formed O1–H4
barrier 324 ± 3 kJ/mol   energy change 42 ± 3 kJ/mol

CC1=C[C:1](F)([CH2:2][NH2:3])OCC1>>CC1=C[CH:1](F)OCC1.[CH2:2]=[NH:3]
broken C1–C2, N3–H4; formed C1–H4
barrier 455 ± 3 kJ/mol   energy change 117 ± 3 kJ/mol

NN1C(=O)C[C@H:1]2[CH2:2][C@@H:3]12>>NN1C(=O)C[CH2:1][C:3]1=[CH2:2]
broken C1–C2, C3–H4; formed C1–H4
barrier 289 ± 9 kJ/mol   energy change -58 ± 2 kJ/mol

O=C1C[C@H]2C[C@H:2]2N1[NH2:1]>>O=C1CC2C[C-:2]2N1[NH3+:1]
broken C2–H3; formed N1–H3
barrier 317 ± 2 kJ/mol   energy change 311 ± 2 kJ/mol

NN1C(=O)[CH2:1][C@@H:2]2[C@H]1[CH2:3]2>>NN1C(=O)[CH:1]=[CH:2]C1[CH3:3]
broken C1–H4, C2–C3; formed C3–H4
barrier 321 ± 2 kJ/mol   energy change -50 ± 2 kJ/mol

N[N:1]1C(=O)[CH2:2][C@H]2C[C@H]21>>N[NH+:1]1C([O-])=[CH:2]C2CC21
broken C2–H3; formed N1–H3
barrier 343 ± 2 kJ/mol   energy change 158 ± 2 kJ/mol

N[N:1]1C(=[O:2])C[C@H]2[CH2:3][C@H:4]21>>N/[N:1]=C(/CC1[CH:3]=[CH:4]1)[OH:2]
broken N1–C4, C3–H5; formed O2–H5
barrier 357 ± 2 kJ/mol   energy change 201 ± 2 kJ/mol

NN1C(=[O:1])[CH2:2][C@@H:3]2[C@H]1[CH2:4]2>>NN(C([OH:1])=[CH2:2])C1[CH:3]=[CH:4]1
broken C2–C3, C4–H5; formed O1–H5
barrier 408 ± 2 kJ/mol   energy change 271 ± 2 kJ/mol